Hydrogen transfer between molecules: 12 computed examples (electronic energies, gas phase; relative to separate molecules; products in contact; closed-shell steps only; from a machine-learned potential)

barrier, reaction energy in kJ/mol
Br.CC(=O)CC1CO1 | CC(=O)CC1C[OH+]1.[Br-] | 170 ± 2 | +135 ± 2
NCC1CO1.O=[O+][O-] | [NH2+]=CC1CO1.[O-]OO | 70 ± 9 | +15 ± 9
NO.c1csc(C2CO2)c1 | C1=CC(C2CO2)=[S+]C1.N[O-] | 179 ± 9 | +164 ± 9
Cl.FCC1CO1 | FCC1C[OH+]1.[Cl-] | 222 ± 2 | +188 ± 2
CNC.O=[N+]([O-])C1CO1 | C=[NH+]C.[O-]N(O)C1CO1 | 193 ± 9 | +183 ± 9
CN(C)C1CO1.O=[O+][O-] | C=[N+](C)C1CO1.[O-]OO | 54 ± 9 | +36 ± 9
C1=NSCS1.Cc1nnc[nH]1 | C1=[NH+]SCS1.Cc1nnc[n-]1 | 117 ± 4 | +113 ± 4
O=[O+][O-].c1csc(C2CO2)c1 | C1=C/C(=C2/CO2)[S+]=C1.[O-]OO | 96 ± 9 | +52 ± 9
O=[O+][O-].SC1CO1 | [O-]OO.[SH+]=C1CO1 | 93 ± 9 | +64 ± 9
NO.c1csc(C2CO2)c1 | C1=CC(C2CO2)=[S+]C1.[NH-]O | 233 ± 9 | +211 ± 9
CN(C)C.O=[N+]([O-])C1CO1 | C=[N+](C)C.[O-]N(O)C1CO1 | 190 ± 9 | +187 ± 9
CN(C)C1CO1.O=[O+][O-] | C[N+](C)=C1CO1.[O-]OO | 64 ± 9 | +52 ± 9